Calculated reaction energies (gas phase, no zero-point energy; relative to separate molecules; machine-learned potential, ±0.8 kcal/mol)

Start: C=CC(=C)C.N=C=NCC=O
* CC(C)=CCC(=O)CN=C=N, ΔE = -28.2 kcal/mol
* C=CC(=C)CN/C=N/CC=O, ΔE = -14.0 kcal/mol
* C=C=C(C)CN/C=N/CC=O, ΔE = -1.4 kcal/mol